Calculated reactions and barriers (gas phase, electronic energies; products apart; closed-shell steps only; from a machine-learned potential, ±0.5 kcal/mol)

CC/C(=C\[NH2:1])[CH2:2][NH2:3]>>CCC(C=[NH:1])=[CH2:2].[NH3:3]
broken N1–H4, C2–N3; formed N3–H4
barrier 70.4 kcal/mol, energy change +8.8 kcal/mol

NC/C(=C/[NH2:3])[CH2:2][CH3:1]>>NCC(C=[NH:3])=[CH2:2].[CH4:1]
broken C1–C2, N3–H4; formed C1–H4
barrier 71.2 kcal/mol, energy change +15.8 kcal/mol

CC/[C:1](=C\[NH2:2])CN>>CC[CH:1](C=[NH:2])CN
broken N2–H3; formed C1–H3
barrier 72.4 kcal/mol, energy change -0.5 kcal/mol

CC/[C:1](=[CH:2]\N)[CH2:3]N>>CC[CH:1]1[C@H:2](N)[C@H:3]1N
broken C3–H4; formed C1–H4, C2–C3
barrier 77.6 kcal/mol, energy change +9.9 kcal/mol

CC/[C:1](C[NH2:3])=[CH:2]\N>>CC[C:1]1([CH2:2]N)C[NH:3]1
broken N3–H4; formed C1–N3, C2–H4
barrier 81.6 kcal/mol, energy change +12.2 kcal/mol

CC/C(=C\[NH2:1])[CH2:2]N>>CC/C(C=[NH:1])=[CH:2]\N.[H:3][H:4]
broken N1–H3, C2–H4; formed H3–H4
barrier 93.5 kcal/mol, energy change +22.2 kcal/mol